Lowest calculated barriers found (electronic energies, gas phase; relative to separate molecules; from a machine-learned potential, ±0.8 kcal/mol)

# CC1=CCC(C)(C)N=C1C
  C=C/C(C)=C(/C)N=C(C)C   Ea = 48 kcal/mol, ΔE = 20 kcal/mol  (ring opening)
  CC1=C(C)NC(C)(C)C=C1   Ea = 50 kcal/mol, ΔE = 4 kcal/mol  ([1,5] hydrogen shift)
  CC1=C(C)N2C(C1)C2(C)C   Ea = 66 kcal/mol, ΔE = 20 kcal/mol
  C[C@H]1N2C(C)(C)C=C[C@]12C   Ea = 79 kcal/mol, ΔE = 21 kcal/mol
# C=CC#CC.O=C(F)c1nccs1
  C=CC1=C(C)[C@H]2C=N[C@]1(C(=O)F)S2   Ea = 34 kcal/mol, ΔE = -10 kcal/mol  ([4+2] cycloaddition)
  C=C=C(C=C)C1CN=C(C(=O)F)S1   Ea = 42 kcal/mol, ΔE = -3 kcal/mol  (addition)
  C=C=C(C=C)C1CSC(C(=O)F)=N1   Ea = 44 kcal/mol, ΔE = -3 kcal/mol  (addition)
  C=C=C=CCC1(C(=O)F)N=CCS1   Ea = 49 kcal/mol, ΔE = 8 kcal/mol  (addition)